Computed activation energies (electronic energies, gas phase; ±0.6 kcal/mol)

C=C=CN1CC(=C)C1

| product | barrier (kcal/mol) |
|---|---|
| C=C1C=NCC(=C)C1 | 32.9 |